Calculated reaction path (electronic energies, gas phase; machine-learned potential, ±3 kJ/mol)

C/C(N)=C\C(S)(Cl)CO → CC(N)(Cl)/C=C(/S)CO ([1,3] shift of a group)

Start (Å)
C -1.183 1.415 -0.509
C -0.462 0.291 -1.189
N -0.985 -0.037 -2.435
C 0.553 -0.420 -0.666
C 1.139 -0.284 0.698
S 2.002 -1.806 1.181
Cl 2.315 1.124 0.755
C 0.170 -0.020 1.865
O -0.942 -0.879 1.854
H -1.886 1.024 0.226
H -1.748 1.994 -1.238
H -0.484 2.084 -0.014
H -1.336 0.740 -2.968
H -0.417 -0.658 -2.989
H 1.006 -1.175 -1.297
H 2.461 -2.136 -0.030
H 0.743 -0.102 2.794
H -0.208 0.993 1.804
H -0.620 -1.783 1.795

Saddle point (Å), 74 kJ/mol above the start
C -1.250 1.244 -0.461
C -0.421 0.280 -1.223
N -0.416 0.419 -2.537
C 0.395 -0.720 -0.671
C 0.777 -0.795 0.642
S 1.994 -1.901 1.152
Cl 2.054 1.796 0.353
C 0.120 -0.131 1.840
O -1.149 -0.722 2.089
H -1.804 0.747 0.330
H -1.938 1.769 -1.122
H -0.539 1.957 -0.027
H -0.924 1.171 -2.967
H 0.238 -0.092 -3.104
H 0.936 -1.329 -1.384
H 2.291 -2.420 -0.046
H 0.783 -0.216 2.700
H -0.016 0.923 1.652
H -1.014 -1.611 2.422

Product (Å), -9 kJ/mol from the start
C -1.499 0.838 -0.609
C -0.106 0.594 -1.156
N -0.177 0.365 -2.558
C 0.618 -0.565 -0.523
C 0.862 -0.762 0.777
S 1.603 -2.244 1.394
Cl 0.876 2.160 -0.815
C 0.539 0.179 1.908
O -0.656 -0.194 2.578
H -2.100 -0.050 -0.804
H -1.947 1.693 -1.113
H -1.487 1.022 0.459
H -0.653 1.125 -3.024
H 0.744 0.271 -2.965
H 0.910 -1.331 -1.232
H 1.384 -3.010 0.320
H 1.382 0.201 2.606
H 0.391 1.186 1.535
H -0.566 -1.108 2.860

Bond lengths, start to saddle to product (Å; atoms in order): C5–Cl7 1.84, 2.90, 3.33; C2–Cl7 3.49, 3.30, 1.88


BN[C@@H](F)[C@]1(Cl)C[C@H]1N → BNC(F)C(=C)C=N.Cl (loss of hydrogen chloride)

Start (Å)
B -0.314 2.127 -2.076
N -0.100 1.830 -0.733
C 0.847 0.889 -0.252
F 1.905 1.552 0.352
C 0.279 -0.093 0.735
Cl -0.471 0.681 2.122
C 0.991 -1.394 0.950
C -0.329 -1.355 0.205
N -1.562 -1.840 0.746
H 0.337 1.550 -2.889
H -1.137 2.933 -2.363
H -0.626 2.285 -0.002
H 1.253 0.341 -1.103
H 1.911 -1.550 0.404
H 0.969 -1.789 1.955
H -0.270 -1.453 -0.872
H -1.719 -1.470 1.673
H -1.549 -2.849 0.811

Saddle point (Å), 119 kJ/mol above the start
B -0.351 2.015 -2.101
N -0.091 1.688 -0.774
C 0.883 0.750 -0.348
F 1.970 1.393 0.210
C 0.367 -0.256 0.669
Cl -0.664 0.891 2.087
C 1.311 -1.179 1.152
C -0.553 -1.220 0.129
N -1.443 -1.811 0.908
H 0.267 1.455 -2.953
H -1.189 2.823 -2.340
H -0.590 2.109 -0.002
H 1.246 0.214 -1.226
H 2.364 -1.002 0.989
H 1.004 -2.012 1.760
H -0.555 -1.432 -0.931
H -1.592 -1.414 1.825
H -1.967 -2.611 0.610

Product (Å), -12 kJ/mol from the start
B -0.305 2.063 -1.893
N 0.116 1.414 -0.734
C 1.105 0.387 -0.691
F 2.315 0.905 -0.268
C 0.685 -0.715 0.243
Cl -1.654 0.774 2.576
C 1.338 -1.015 1.365
C -0.546 -1.428 -0.142
N -1.428 -1.725 0.731
H 0.166 1.716 -2.931
H -1.124 2.919 -1.808
H -0.259 1.658 0.172
H 1.257 0.020 -1.707
H 2.235 -0.483 1.641
H 0.973 -1.799 2.011
H -0.668 -1.671 -1.199
H -1.581 -0.389 1.976
H -2.207 -2.232 0.320

Bond lengths, start to saddle to product (Å; atoms in order): C5–Cl6 1.76, 2.10, 3.62; C7–C8 1.52, 2.13, 2.45; N9–H17 1.01, 1.01, 1.83; Cl6–H17 2.53, 2.50, 1.31